Substituent effects on [R]C#C with water (addition), computed (electronic energies, gas phase; relative to separate molecules; closed-shell steps only; lowest routes found; from a machine-learned potential, ±0.5 kcal/mol)

R = cyclobutyl: C#CC1CCC1.O → C=C(O)C1CCC1

| R | barrier relative to R = H (kcal/mol) | reaction energy (kcal/mol) |
|---|---|---|
| dimethylamino | -13 | -37 |
| trifluoromethoxy | -10 | -44 |
| hydroxy | -8 | -44 |
| methoxycarbonyl | -6 | -38 |
| amino | -5 | -37 |
| bromo | -5 | -36 |
| isopropenyl | -2 | -31 |
| cyclobutyl | -1 | -30 |
| H | 0 | -30 |
| dimethylphosphino | 0 | -25 |
| ethynyl | +1 | -27 |
(R = H: 54 kcal/mol)